Easiest reactions found, calculated (gas phase, no zero-point energy; products apart; closed-shell steps only)

C=NN(CF)P(C)N(O)CC
* C=NN(CF)P(C)/N=C/C.O, barrier 55.6 ± 0.8 kcal/mol; ΔE = -29.8 ± 0.8 kcal/mol  (loss of water)
* C=NN(CF)P(=C)=NCC.O, barrier 56.1 ± 2.1 kcal/mol; ΔE = 4.7 ± 0.8 kcal/mol  (loss of water)
* C/N=N\CF.C=PN(O)CC, barrier 60.3 ± 0.8 kcal/mol; ΔE = 46.8 ± 0.8 kcal/mol

CC1=NCCC1(N)O
* CC1=NCCC1=O.N, barrier 41.0 ± 0.6 kcal/mol; ΔE = 5.6 ± 0.6 kcal/mol  (loss of ammonia)
* CC1=NCCC1=N.O, barrier 50.3 ± 0.6 kcal/mol; ΔE = 9.2 ± 0.6 kcal/mol  (loss of water)
* CC1=C(N)CC=N1.O, barrier 58.3 ± 0.6 kcal/mol; ΔE = 13.8 ± 0.6 kcal/mol  (loss of water)
* CC1=C(O)CC=N1.N, barrier 63.5 ± 0.6 kcal/mol; ΔE = 18.5 ± 0.6 kcal/mol  (loss of ammonia)
* C[C@]12NCC[C@@]1(N)O2, barrier 68.0 ± 0.6 kcal/mol; ΔE = 13.1 ± 0.6 kcal/mol
* C=C1NCCC1(N)O, barrier 71.6 ± 0.6 kcal/mol; ΔE = 6.8 ± 0.6 kcal/mol  ([1,3] hydrogen shift)
* CC/N=C(/C)C(N)=O, barrier 76.0 ± 0.6 kcal/mol; ΔE = -2.2 ± 0.6 kcal/mol

C=C([SiH3])C(=O)O
* C=C=C(O)O[SiH3], barrier 43.0 ± 0.4 kcal/mol; ΔE = 23.6 ± 0.4 kcal/mol  ([1,3] shift of a group)
* C=C=C=O.O[SiH3], barrier 51.1 ± 0.4 kcal/mol; ΔE = 34.5 ± 0.4 kcal/mol
* OC(O)=C1C[SiH2]1, barrier 64.5 ± 2.0 kcal/mol; ΔE = 37.0 ± 0.4 kcal/mol
* CC1([SiH3])OC1=O, barrier 71.7 ± 0.4 kcal/mol; ΔE = 27.9 ± 0.4 kcal/mol
* C=C[SiH3].O=C=O, barrier 73.0 ± 0.4 kcal/mol; ΔE = -2.3 ± 0.4 kcal/mol  (loss of carbon dioxide)